Isomers, calculated energies in kcal/mol (electronic energies, gas phase; best shapes found)

| isomer | energy |
|---|---|
| COC(C)(C)O | 0.0 |
| COCC(C)O | 9.4 ± 0.2 |
| COC(C)CO | 10.3 ± 0.2 |

| isomer | energy |
|---|---|
| CP(C)CC1COC(=N)C1 | 0.0 |
| CP(C)CC(CO)CC#N | 3.5 ± 0.7 |
| CP(C)CC1(CO)CC1=N | 40.9 ± 0.7 |